Easiest reactions found, calculated (electronic energies, gas phase; products apart; from a machine-learned potential)

# NCSC#CCl
→ C=N.S=C=CCl: barrier 126 ± 2 kJ/mol   energy change +40 ± 2 kJ/mol
→ C=N.SC#CCl: barrier 149 ± 2 kJ/mol   energy change +107 ± 2 kJ/mol
→ NCC(Cl)=C=S: barrier 151 ± 2 kJ/mol   energy change -70 ± 2 kJ/mol  ([1,3] shift of a group)

# COC1ONC=C2CCC=C21
→ CO[C@H]1O[C@@H]2CCC(C=N)=C12: barrier 145 ± 9 kJ/mol   energy change -14 ± 3 kJ/mol  ([1,5] shift of a group)